Computed reactions, easiest found (gas phase, no zero-point energy; reactants and products apart; closed-shell steps only; machine-learned potential)

Start: N/C=C(/N)CCl.O=C=C(F)NO
- NC(C(=[NH2+])CCl)/C([O-])=C(/F)NO: Ea = 7.3 ± 0.8 kcal/mol; ΔE = 0.1 ± 0.9 kcal/mol  (addition)
- N/C(=C\Cl)C(N)O/C=C(\F)NO: Ea = 28.7 ± 0.8 kcal/mol; ΔE = -28.1 ± 0.8 kcal/mol  (addition)

Start: CC1(C)CC1SCF
- CC(C)=C(C)SCF: Ea = 71.3 ± 0.6 kcal/mol; ΔE = -6.8 ± 0.6 kcal/mol
- CC1(C)C=C1.FCS: Ea = 95.5 ± 0.6 kcal/mol; ΔE = 51.1 ± 0.6 kcal/mol

Start: CC[C@@]1(C)SC[C@@]1(C)C#CCl
- C/C=C(\C)SCC(C)=C=CCl: Ea = 48.3 ± 0.8 kcal/mol; ΔE = -2.0 ± 0.8 kcal/mol
- C=C(CC)C(C)(C#CCl)CS: Ea = 55.9 ± 2.1 kcal/mol; ΔE = 6.9 ± 0.8 kcal/mol
- C=S.CC/C(C)=C(/C)C#CCl: Ea = 55.9 ± 2.1 kcal/mol; ΔE = 28.3 ± 0.8 kcal/mol  (retro-[2+2] cycloaddition)
- C=C(C)C#CCl.CCC(C)=S: Ea = 56.0 ± 2.1 kcal/mol; ΔE = 21.2 ± 0.8 kcal/mol  (retro-[2+2] cycloaddition)
- C=C(CC)SCC(C)=C=CCl: Ea = 62.9 ± 0.8 kcal/mol; ΔE = -2.2 ± 0.8 kcal/mol
- CCCC(C)(C#CCl)C(C)=S: Ea = 99.6 ± 2.2 kcal/mol; ΔE = 2.6 ± 0.8 kcal/mol

Start: C[BH2-]O/C(CF)=[S+]\C
- CBOC(CF)SC: Ea = 19.3 ± 0.6 kcal/mol; ΔE = -32.5 ± 0.6 kcal/mol  ([1,3] hydrogen shift)

Start: CNC1=C2CC(O)(N1)OC=N2
- CNC1=C(/N=C\[O-])CC(O)=[NH+]1: Ea = 12.5 ± 0.8 kcal/mol; ΔE = -17.6 ± 0.8 kcal/mol  (ring opening)

Start: C=C(F)NONO
- CC(=N)F.O=NO: Ea = 11.6 ± 0.5 kcal/mol; ΔE = -52.4 ± 0.5 kcal/mol
- N=C(F)CONO: Ea = 13.3 ± 2.1 kcal/mol; ΔE = -38.1 ± 0.5 kcal/mol  ([1,3] shift of a group)
- C/C(F)=[NH+]/[O-].N=O: Ea = 44.3 ± 0.5 kcal/mol; ΔE = 4.6 ± 2.1 kcal/mol

Start: N#CC1(C(=O)Br)N2CN21
- N#CC1=NCN1Br.[C-]#[O+]: Ea = 36.3 ± 0.7 kcal/mol; ΔE = -11.8 ± 0.6 kcal/mol  (loss of carbon monoxide)
- N#CC1(Br)C(=O)N2CN21: Ea = 60.5 ± 2.1 kcal/mol; ΔE = -4.7 ± 0.6 kcal/mol

Start: B[C@@H]1CS[C@H](C)ON1
- B.CC1ONC=CS1: Ea = 26.6 ± 0.6 kcal/mol; ΔE = 29.6 ± 0.6 kcal/mol
- BC(=N)CSC(C)O: Ea = 52.0 ± 0.6 kcal/mol; ΔE = -26.2 ± 0.6 kcal/mol
- CC1SCC2[BH2-]O[NH+]21: Ea = 53.5 ± 2.1 kcal/mol; ΔE = -12.7 ± 0.6 kcal/mol

Start: C[C@](Cl)(CN)[C@](C)(F)CO
- C/C(=C\N)C(C)(F)CO.Cl: Ea = 53.9 ± 0.7 kcal/mol; ΔE = 13.2 ± 0.7 kcal/mol  (loss of hydrogen chloride)
- C/C(=C/N)C(C)(F)CO.Cl: Ea = 55.9 ± 0.7 kcal/mol; ΔE = 13.4 ± 0.7 kcal/mol  (loss of hydrogen chloride)
- C/C(=C/O)C(C)(Cl)CN.F: Ea = 60.4 ± 0.7 kcal/mol; ΔE = 10.8 ± 0.7 kcal/mol  (loss of hydrogen fluoride)

Start: CC1(S)CCN1
- CC(=S)CCN: Ea = 28.2 ± 0.4 kcal/mol; ΔE = -9.9 ± 0.4 kcal/mol
- C=C1CCN1.S: Ea = 40.7 ± 0.5 kcal/mol; ΔE = 20.5 ± 0.4 kcal/mol  (loss of hydrogen sulfide)
- CC1=CCN1.S: Ea = 43.8 ± 0.4 kcal/mol; ΔE = 24.3 ± 0.4 kcal/mol  (loss of hydrogen sulfide)
- CCNC(C)=S: Ea = 70.0 ± 0.4 kcal/mol; ΔE = -24.6 ± 0.4 kcal/mol
- C.S=C1CCN1: Ea = 86.0 ± 2.0 kcal/mol; ΔE = 1.2 ± 0.4 kcal/mol  (loss of methane)

Start: CNN/C=C(/C)C(C)=O
- CN/N=C/C(C)=C(/C)O: Ea = 8.0 ± 0.6 kcal/mol; ΔE = 1.7 ± 0.6 kcal/mol  ([1,5] hydrogen shift)
- C=N.CC(=O)C(C)C=N: Ea = 50.9 ± 0.7 kcal/mol; ΔE = 3.8 ± 0.6 kcal/mol

Start: C=C1SC1SC.FC1=COCO1
- CS/C=C1\C[C@@]2(F)OCO[C@H]2S1: Ea = 26.3 ± 0.8 kcal/mol; ΔE = -68.4 ± 0.8 kcal/mol